Loss of propene: 5 computed examples (gas phase, electronic energies; products apart; closed-shell steps only; machine-learned potential)

(barrier, reaction energy; eV)
B/C(=N\CC)OC(C)C>>B/C(O)=N\CC.C=CC  2.64 ± 0.03  0.78 ± 0.03
C=C(OC)OCCC>>C=CC.COC(C)=O  1.79 ± 0.02  -0.50 ± 0.01
C=CCC(=O)/C(=C\O)SC>>C=CC.CSC(=C=O)C=O  2.78 ± 0.03  1.10 ± 0.03
CC(=N)CC(C)C>>C=C(C)N.C=CC  2.50 ± 0.02  1.20 ± 0.02
CC(C)N(C)CCCl>>C=CC.CNCCCl  3.06 ± 0.02  0.82 ± 0.02